Isomers by computed energy, kJ/mol (gas phase, no zero-point energy; best shapes found; from a machine-learned potential)

isomer,energy
O=C(O)/N=C(/O)C/C=N/S,0
O=C(O)/N=C(/O)CCN=S,71 ± 9
O=C1CCN(S)OC(=O)N1,99 ± 3
CCN(S)OC(=O)N=C=O,143 ± 3
O=C1N=C(O)CCN(S)O1,151 ± 3

isomer,energy
CN(C)CCC(N)=O,0
CN1CCC(N)(O)C1,42 ± 2
CN(C)CCC(=N)O,61 ± 2